Ring closure (ring of 6), calculated (gas phase, no zero-point energy; machine-learned potential)

barrier, reaction energy in eV
C=C=C/C=C(\N=C)OC → C=C1C=CC(OC)=NC1: 0.63 ± 0.03, -1.87 ± 0.03
C#CC(=C=C=S)C#CCN → NCC#CC1=C=CSC#C1: 1.49 ± 0.03, 1.31 ± 0.03
C#CC(=C=C=S)C#CCN → C#CC1=C=C(CN)SC#C1: 1.44 ± 0.03, 1.32 ± 0.03
C=N/C(Cl)=C(/C)C(=C)C → CC1=C(C)C(Cl)=NCC1: 1.00 ± 0.03, -1.14 ± 0.03
C#C/N=C(/C)C(=C)C → CC1=C(C)N=C=CC1: 1.51 ± 0.02, 0.11 ± 0.02
C=C/C=C/C(O)=S → OC1=CC=CCS1: 2.36 ± 0.09, -0.07 ± 0.02
C=C/C=N/C(O)=C(/C)S → CC1(S)CC=CN=C1O: 1.77 ± 0.09, -1.17 ± 0.03
CCCC(=C=S)SCCN → CCCC1=C([S-])[NH2+]CCS1: 0.40 ± 0.03, -0.19 ± 0.03